Easiest reactions found, calculated (gas phase, no zero-point energy; products apart; ±0.6 kcal/mol)

reaction, barrier, reaction energy (kcal/mol)
NC1(S)CCCOC1>>[NH3+]C1([S-])CCCOC1  28.8  17.7
NC1(S)CCCOC1>>N=C1CCCOC1.S  42.2  17.8
NC1(S)CCCOC1>>CCCOCC(N)=S  72.6  0.2
NC1(S)CCCOC1>>C=CCC(N)(S)CO  83.2  13.7